Calculated relative energies of isomers, kcal/mol (gas phase, no zero-point energy; best shapes found; machine-learned potential)

isomer,energy
C[C+](C)CC(C)F,0.0
C[C+](C)C(C)CF,4.2 ± 0.5
C[CH+]CC(C)(C)F,11.5 ± 0.5

isomer,energy
C=C1C=CC(=O)CC1=C,0.0
CC1=C=CC(=O)C=C1C,41.1 ± 0.4
CC1=C2CC2=CC(=O)C1,41.6 ± 0.4
C=C1CC(=O)C=C=C1C,44.0 ± 0.4
CC1=C(C)CC(=O)C#C1,51.0 ± 0.4

isomer,energy
C[C@H]1N=CC(=O)[C@@H]1C(=O)Cl,0.0
C=C/C(C(=O)Cl)=C(/O)C=N,16.0 ± 0.7
C=CC(C(=O)Cl)C(=O)C=N,20.3 ± 0.7
O=C=CNC/C=C\C(=O)Cl,36.7 ± 0.7
C=C[C@H]1C(=C=N)O[C@]1(O)Cl,62.7 ± 0.7

isomer,energy
COC1(C)OCC=C1C,0.0
C=C1CCOC1(C)OC,3.7 ± 0.4
CO/C(C)=C(\C)CC=O,8.4 ± 0.4

isomer,energy
C[Si]1(Cl)C/C(=C\[BH-]=[NH2+])SN1,0.0
CN[Si](C)(Cl)[S+]=C=C=[BH-]N,3.4 ± 0.7
C[Si](C)(Cl)N[S+]=C=C=[BH-]N,19.0 ± 0.7
C[Si@]1(Cl)C[C@@H](BN)[C]SN1,32.2 ± 0.7
C[Si@]1(Cl)C[C@H](BN)[C]SN1,33.1 ± 0.7
C[Si](C)(Cl)[N+]#S#C/C=[BH-]\N,44.0 ± 0.7

isomer,energy
OB1O[C@H]2CCC[C@@H]1C2,0.0
OB(O)C1C=CCCC1,2.9 ± 0.6
C=CCC/C=C/B(O)O,22.9 ± 0.6
C=CCC(C=C)B(O)O,28.1 ± 0.6